Computed barriers for different R in [R]CN=C=O with hydroxyborane (addition) (electronic energies, gas phase; relative to separate molecules; lowest routes found; from a machine-learned potential, ±0.6 kcal/mol)

R = cyclopropyl: BO.O=C=NCC1CC1 → BOC(=O)NCC1CC1

| R | barrier relative to R = H (kcal/mol) | reaction energy (kcal/mol) |
|---|---|---|
| H | 0.0 | -17.3 |
| cyclopropyl | 0.1 | -17.1 |
| methylthio | 0.8 | -18.5 |
| chloromethyl | 1.2 | -18.2 |
| methyl | 5.1 | -17.1 |
(R = H: 35.7 kcal/mol)